Lowest calculated barriers found (electronic energies, gas phase; relative to separate molecules; closed-shell steps only; from a machine-learned potential, ±0.6 kcal/mol)

C/N=C1\NS1.SC1N=N1
- C=N[C@]1(N2N[C@@H]2S)NS1: barrier 25.7 kcal/mol, energy change -17.6 kcal/mol
- CNC1(N2N=C2S)NS1: barrier 46.0 kcal/mol, energy change -11.6 kcal/mol

* * *

CC1(C)NCCC1=O
- CC1(C)[NH2+]CC=C1[O-]: barrier 57.9 kcal/mol, energy change 36.4 kcal/mol
- C=NC(C)(C)C(C)=O: barrier 65.2 kcal/mol, energy change 14.7 kcal/mol
- C=CNC(C)(C)C=O: barrier 69.6 kcal/mol, energy change 19.7 kcal/mol
- CC1(C)NCC=C1O: barrier 77.4 kcal/mol, energy change 12.1 kcal/mol
- CC1(C)N2CCC21O: barrier 83.4 kcal/mol, energy change 40.6 kcal/mol
- CC(C)NCC=C=O: barrier 85.5 kcal/mol, energy change 24.4 kcal/mol

* * *

Cc1ccc(NC(=S)NC2CO2)cc1
- Cc1ccc(NC2=NC(CO)S2)cc1: barrier 40.2 kcal/mol, energy change -5.2 kcal/mol
- Cc1ccc(NC(=S)NCC=O)cc1: barrier 51.0 kcal/mol, energy change -22.7 kcal/mol